Substituent effects on [R]C=O with imidazole (addition), calculated (gas phase, no zero-point energy; relative to separate molecules; lowest routes found; ±0.6 kcal/mol)

R = ethyl: CCC=O.c1c[nH]cn1 → CCC(O)n1ccnc1

R,barrier / kcal/mol,reaction energy / kcal/mol
ethyl,38.9,-14.1
H,41.2,-17.6
methylthio,43.0,-2.5
cyano,44.8,-14.2
fluoro,52.3,-5.3